Isomers, calculated energies in kJ/mol (electronic energies, gas phase; best shapes found; ±1.8 kJ/mol)

N=C/C(P)=C\O  0
N=C/C(P)=C/O  16
OC1=NCC1P  41
OC1NC=C1P  111